Computed activation energies (gas phase, electronic energies; relative to separate molecules; closed-shell steps only)

reactant: BrCC1C=N1.FC1CC=C1S
product: F[C@@H]1C[C@H]([C@@H]2N[C@H]2CBr)C1=S
barrier: 50 ± 3 kJ/mol

reactant: BrCC1C=N1.FC1CC=C1S
product: F[C@@H]1C[C@H](N2C[C@H]2CBr)C1=S
barrier: 104 ± 3 kJ/mol

reactant: C=C(/C=C\N)OC(C)C(=C)O
product: C=C(O)C(C)O/C(C)=C/C=N
barrier: 132 ± 3 kJ/mol

reactant: CC1(C)CCC(C)(N)S1
product: CC(=N)CCC(C)(C)S
barrier: 187 ± 3 kJ/mol

reactant: CC1(C)CCC(C)(N)S1
product: C=C(N)CCC(C)(C)S
barrier: 203 ± 3 kJ/mol

reactant: CC1(C)CCC(C)(N)S1
product: CC1=CCC(C)(C)S1.N
barrier: 302 ± 3 kJ/mol

reactant: CC1(C)CCC(C)(N)S1
product: C.CC1(C)CCC(=N)S1
barrier: 359 ± 9 kJ/mol

reactant: CC1(C)CCC(C)(N)S1
product: CCC(C)(C)SC(C)=N
barrier: 444 ± 3 kJ/mol

reactant: CCO/C(C)=C(/O)OC=C=N
product: CCO/C(C)=C1\OCC(=N)O1
barrier: 160 ± 3 kJ/mol

reactant: CCO/C(C)=C(/O)OC=C=N
product: CCO[C@@H](C)[C@@]1(O)O[C@H]1C#N
barrier: 173 ± 3 kJ/mol

reactant: CCO/C(C)=C(/O)OC=C=N
product: C=C.CC(=O)C(O)OC=C=N
barrier: 203 ± 3 kJ/mol

reactant: CCO/C(C)=C(/O)OC=C=N
product: CCOC(C)C(=O)OC=C=N
barrier: 221 ± 3 kJ/mol

reactant: CCC1(C)CCCC=N1
product: C=C.CC1=NCCCC1
barrier: 242 ± 3 kJ/mol

reactant: CCC1(C)CCCC=N1
product: C=C(CC)CCCC=N
barrier: 285 ± 3 kJ/mol

reactant: CCC1(C)CCCC=N1
product: C=C.C=C/N=C(/C)CC
barrier: 296 ± 3 kJ/mol

reactant: CCC1(C)CCCC=N1
product: C.CCC1=NC=CCC1
barrier: 316 ± 3 kJ/mol

reactant: CCC1(C)CCCC=N1
product: CCC1(C)CCC[C]N1
barrier: 339 ± 3 kJ/mol

reactant: CCC1(C)CCCC=N1
product: C[C@@]12CCC[C@@H](CC1)N2
barrier: 388 ± 3 kJ/mol

reactant: C=C(C)/C=C\Cl.N#CC1(F)NO1
product: CC1=C[C@@H](Cl)N=C([C@]2(F)NO2)C1
barrier: 106 ± 4 kJ/mol

reactant: CCO[C@@H]1C[C@H]1C=O
product: CCO/C=C/C=C\O
barrier: 195 ± 1 kJ/mol

reactant: CCO[C@@H]1C[C@H]1C=O
product: C=C(CC=O)OCC
barrier: 282 ± 2 kJ/mol

reactant: C=NC(N)PC.N=NC1=NS1
product: C=NC(N)P(C)N1S/C1=N/N
barrier: 108 ± 3 kJ/mol